Computed reactions, easiest found (gas phase, electronic energies; products apart; machine-learned potential, ±0.4 kcal/mol)

From CC#CC(=N)Cl

| product | barrier (kcal/mol) | reaction energy (kcal/mol) | kind |
|---|---|---|---|
| CC#CC#N.Cl | 40.5 | 0.7 | loss of hydrogen chloride |
| CC(Cl)=C=C=N | 45.4 | 8.7 | [1,3] shift of a group |
| CC1=C(Cl)C1=N | 51.8 | 19.0 |  |
| C=C=C=C(N)Cl | 79.3 | 14.5 | [1,5] hydrogen shift |
| C#CC.N#CCl | 103.3 | 21.8 |  |

From N=NCOC#CCO

| product | barrier (kcal/mol) | reaction energy (kcal/mol) | kind |
|---|---|---|---|
| C=NNC(=C=O)CO | 24.6 | -34.5 | [3,3] sigmatropic shift |
| C1N=N1.OC#CCO | 77.9 | 16.9 |  |